Calculated reaction energies (gas phase, no zero-point energy; machine-learned potential, ±0.7 kcal/mol)

reactant: CCC1=C(C)O[CH:1]2[N:2]=[C:3]2[S:4]1
product: CCC1=C(C)O[CH:1]([C:3]#[N:2])[S:4]1
bonds: broken C1-N2, C3-S4; formed C1-S4
reaction energy: -42.8 kcal/mol

reactant: CCC1=C(C)O[CH:1]2N=[C:2]2[S:3]1
product: CCC1=C(C)O[CH:1]([N+]#[C-:2])[S:3]1
bonds: broken C1-C2, C2-S3; formed C1-S3
reaction energy: -24.5 kcal/mol